Computed reactions and their energies (gas phase, electronic energies; relative to separate molecules; products apart, ions in contact; closed-shell steps only; machine-learned potential)

reactant: COc1nc(C)[cH:1][nH:2]1
product: COC1=[N:2][CH2:1]C(C)=N1
bonds: broken N2–H3; formed C1–H3
reaction energy: 0.34 ± 0.02 eV

reactant: CO[c:1]1nc(C)c[nH:2]1
product: CO[CH:1]1N=C(C)C=[N:2]1
bonds: broken N2–H3; formed C1–H3
reaction energy: 0.94 ± 0.02 eV

reactant: C=N[C:1]1([F:2])OCOC[CH2:3]1
product: C=N[C:1]1=[CH:3]COCO1.[FH:2]
bonds: broken C1–F2, C3–H4; formed F2–H4
reaction energy: 0.77 ± 0.03 eV

reactant: F[C:2]1(N=[CH2:1])CCO[CH2:3][O:4]1
product: F/[C:2](CCO[CH:3]=[O:4])=N\[CH3:1]
bonds: broken C2–O4, C3–H5; formed C1–H5
reaction energy: -0.58 ± 0.03 eV

reactant: C=N[C:1]1([F:2])CCO[CH2:3][O:4]1
product: C=N[C:1](CCO[CH2:3][F:2])=[O:4]
bonds: broken C1–F2, C3–O4; formed F2–C3
reaction energy: 0.06 ± 0.03 eV

reactant: C=NC1(F)OC[O:3][CH2:2][CH2:1]1
product: C=NC(F)(OC[OH:3])[CH:1]=[CH2:2]
bonds: broken C1–H4, C2–O3; formed O3–H4
reaction energy: 0.57 ± 0.03 eV

reactant: C=N[C:1]1(F)CCOC[O:2]1
product: C=[N+]=[C:1](F)CCOC[O-:2]
bonds: broken C1–O2
reaction energy: 3.36 ± 0.03 eV

reactant: C=NC1(F)C[CH2:1][O:2][CH2:3]O1
product: C=NC(F)(C[CH:1]=[O:2])O[CH3:3]
bonds: broken C1–H4, O2–C3; formed C3–H4
reaction energy: 0.31 ± 0.03 eV

reactant: CNC(C)(C)C(N)N[CH2:1][Cl:2]
product: CNC(C)(C)C(N)[NH+]=[CH2:1].[Cl-:2]
bonds: broken C1–Cl2
reaction energy: 0.65 ± 0.03 eV

reactant: CNC(C)(C)C(N)[NH:1][CH2:2][Cl:3]
product: CNC(C)(C)C(N)[N:1]=[CH2:2].[ClH:3]
bonds: broken N1–H4, C2–Cl3; formed Cl3–H4
reaction energy: 0.89 ± 0.03 eV

reactant: CC(C)([NH:1]C)[CH:2](N)NCCl
product: CC(C)([NH2+:1]C)[C-:2](N)NCCl
bonds: broken C2–H3; formed N1–H3
reaction energy: 2.88 ± 0.03 eV

reactant: CN[C:1](C)(C)[CH:2](NCCl)[NH2:3]
product: CN[CH:1](C)C.ClCN[CH:2]=[NH:3]
bonds: broken C1–C2, N3–H4; formed C1–H4
reaction energy: 0.68 ± 0.03 eV

reactant: CC[CH:1](N)/[C:2](=C(\CCl)SC)[Cl:3]
product: CC[C:1](N)=[C:2]=C(CCl)SC.[ClH:3]
bonds: broken C1–H4, C2–Cl3; formed Cl3–H4
reaction energy: 0.98 ± 0.03 eV

reactant: CC[CH:1]([NH2:2])/[C:3](Cl)=C(\CCl)SC
product: CC[CH:1]=[NH:2].CS/C(CCl)=[CH:3]\Cl
bonds: broken C1–C3, N2–H4; formed C3–H4
reaction energy: 0.91 ± 0.03 eV

reactant: CCC(N)/C(Cl)=[C:1](\[CH2:2]Cl)[S:3]C
product: CCC(N)C(Cl)=[C:1]=[CH:2]Cl.C[SH:3]
bonds: broken C1–S3, C2–H4; formed S3–H4
reaction energy: 1.62 ± 0.03 eV

reactant: CS/[C:3](CCl)=[C:2](\Cl)C(N)C[CH3:1]
product: CS[C@@:3]1(CCl)[CH2:1]C[C@H](N)[C@@H:2]1Cl
bonds: broken C1–H4; formed C1–C3, C2–H4
reaction energy: -0.72 ± 0.03 eV

reactant: FC[CH:2]([OH:1])[C:3]1=[N:4][CH2:5]1
product: FC[CH:2]=[O:1].[C:3](#[N:4])[CH3:5]
bonds: broken O1–H6, C2–C3, N4–C5; formed C5–H6
reaction energy: -1.18 ± 0.02 eV

reactant: O[CH:1](C1=NC1)[CH2:2][F:3]
product: O[C:1](C1=NC1)=[CH2:2].[FH:3]
bonds: broken C1–H4, C2–F3; formed F3–H4
reaction energy: 0.14 ± 0.02 eV

reactant: F[CH2:3][CH:2](C1=NC1)[OH:1]
product: F/[CH:3]=[CH:2]\C1=NC1.[OH2:1]
bonds: broken O1–C2, C3–H4; formed O1–H4
reaction energy: 0.47 ± 0.02 eV

reactant: F[CH2:3][CH:2](C1=NC1)[OH:1]
product: C1N=C1[CH:2]=[O:1].F[CH3:3]
bonds: broken O1–H4, C2–C3; formed C3–H4
reaction energy: 0.85 ± 0.02 eV

reactant: CN(C)/C(CNN)=[C:2](\[O:1]C)[OH:3]
product: CN(C)C(CNN)=[C:2]=[O:3].C[OH:1]
bonds: broken O1–C2, O3–H4; formed O1–H4
reaction energy: 0.89 ± 0.03 eV

reactant: CO/C(=C(\N(C)C)[CH2:2][NH:3][NH2:4])[OH:1]
product: COC(/C(N(C)C)=[CH:2]\[NH2:3])=[O:1].[NH3:4]
bonds: broken O1–H5, C2–H6, N3–N4; formed N3–H5, N4–H6
reaction energy: -1.86 ± 0.03 eV

reactant: CC[C@@H](C)[C@@:1](C)([SH:2])[S:3]C
product: CCC(C)[C:1](C)=[S:2].C[SH:3]
bonds: broken C1–S3, S2–H4; formed S3–H4
reaction energy: 0.68 ± 0.03 eV

reactant: CC[C@@H:1](C)[C@:2](C)(SC)[SH:3]
product: CC/[C:1](C)=[C:2](\C)SC.[SH2:3]
bonds: broken C1–H4, C2–S3; formed S3–H4
reaction energy: 0.74 ± 0.03 eV

reactant: CC[C@@H](C)[C@:1](S)([CH3:2])[S:3]C
product: CCC(C)[C:1](S)=[CH2:2].C[SH:3]
bonds: broken C1–S3, C2–H4; formed S3–H4
reaction energy: 0.87 ± 0.03 eV

reactant: CC[C@@H:1](C)[C@:2](C)(SC)[SH:3]
product: CC[CH2:1]C.CS[C:2](C)=[S:3]
bonds: broken C1–C2, S3–H4; formed C1–H4
reaction energy: 0.37 ± 0.03 eV

reactant: CN(O)C(Br)[PH2:1].CPC[CH:3]=[CH2:2]
product: CPC[CH2:3][CH2:2][PH:1]C(Br)N(C)O
bonds: broken P1–H4; formed P1–C2, H4–C3
reaction energy: -1.12 ± 0.03 eV

reactant: CN(O)C(Br)[PH2:1].CPC[CH:3]=[CH2:2]
product: CPC[C@H:3]([PH:1][C@H](Br)N(C)O)[CH3:2]
bonds: broken P1–H4; formed P1–C3, H4–C2
reaction energy: -1.16 ± 0.03 eV

reactant: CN(C(P)Br)[OH:1].CPC[CH:3]=[CH2:2]
product: CPC[CH2:3][CH2:2][O:1]N(C)C(P)Br
bonds: broken O1–H4; formed O1–C2, H4–C3
reaction energy: -0.76 ± 0.03 eV

reactant: CN(C(P)Br)[OH:1].CPC[CH:3]=[CH2:2]
product: CPC[C@@H:3]([O:1]N(C)[C@H](P)Br)[CH3:2]
bonds: broken O1–H4; formed O1–C3, H4–C2
reaction energy: -0.92 ± 0.03 eV

reactant: CC1=[P:2]2(F)N(C)[CH:1]12.CC1N=C1C=[CH2:3]
product: CC1=[P:2](F)=[N+](C)[C@@H:1]1[CH2:3]/C=C1\[N-][C@@H]1C
bonds: broken C1–P2; formed C1–C3
reaction energy: 1.07 ± 0.10 eV

reactant: CC1N=C1[CH:5]=[CH2:4].CN1[CH:2]2C([CH3:1])=[P:3]12F
product: C[C@H]1N=C1[C@@H:5]([C@@H:2]1C(=[CH2:1])[P:3](F)N1C)[CH3:4]
bonds: broken C1–H6, C2–P3; formed C2–C5, H6–C4
reaction energy: -1.19 ± 0.04 eV

reactant: CC1N=C1[CH:5]=[CH2:4].CN1[CH:2]2C([CH3:1])=[P:3]12F
product: C[C@H]1N=C1[C@H:5]([C@H:2]1C(=[CH2:1])[P:3](F)N1C)[CH3:4]
bonds: broken C1–H6, C2–P3; formed C2–C5, H6–C4
reaction energy: -1.19 ± 0.04 eV

reactant: C#CS[CH:1]1C(SC)=N[NH:2]1
product: C#CS/[CH:1]=C(/N=[NH:2])SC
bonds: broken C1–N2
reaction energy: -0.09 ± 0.03 eV

reactant: CSC1=[N:4]N[CH:3]1[S:2]C#[CH:1]
product: CSC1=[CH:3]N[N:4]1[CH:1]=C=[S:2]
bonds: broken S2–C3; formed C1–N4
reaction energy: 0.16 ± 0.03 eV

reactant: CSC1=N[NH:4][CH:3]1[S:2]C#[CH:1]
product: C(=[CH2:1])=[S:2].CSC1=N[N:4]=[CH:3]1
bonds: broken S2–C3, N4–H5; formed C1–H5
reaction energy: 1.23 ± 0.03 eV

reactant: C#CS[CH:1]1NN=[C:2]1SC
product: C#CS[C:1]1=[NH+][N-][CH:2]1SC
bonds: broken C1–H3; formed C2–H3
reaction energy: 1.22 ± 0.03 eV

reactant: CNO/[CH:2]=C/C(C)=C=C=[CH2:1]
product: CNO[CH:2]1C=C(C)C#C[CH2:1]1
bonds: formed C1–C2
reaction energy: 0.82 ± 0.03 eV

reactant: C=C=[C:1]=C(/C=[CH:3]/ONC)[CH3:2]
product: C=C=[C:1]1/C(=C/[CH2:3]ONC)[CH2:2]1
bonds: broken C2–H4; formed C1–C2, C3–H4
reaction energy: 1.15 ± 0.03 eV

reactant: N=C[CH2:1][CH2:2][Br:3]
product: N=C[CH:1]=[CH2:2].[BrH:3]
bonds: broken C1–H4, C2–Br3; formed Br3–H4
reaction energy: 0.81 ± 0.02 eV

reactant: C([CH:2]=[NH:1])[CH2:3][Br:4]
product: C1[CH:2]([NH:1][Br:4])[CH2:3]1
bonds: broken C3–Br4; formed N1–Br4, C2–C3
reaction energy: 1.42 ± 0.02 eV

reactant: N=C[CH2:1][CH2:2][Br:3]
product: N=C[CH:1]([CH3:2])[Br:3]
bonds: broken C1–H4, C2–Br3; formed C1–Br3, C2–H4
reaction energy: -0.04 ± 0.02 eV

reactant: N=[CH:1][CH2:2][CH2:3]Br
product: Br[CH:3]=[CH2:2].N=[CH2:1]
bonds: broken C1–C2, C3–H4; formed C1–H4
reaction energy: 1.39 ± 0.02 eV

reactant: BrCC[CH:2]=[NH:1]
product: BrCC[C:2]#[N:1].[H:3][H:4]
bonds: broken N1–H3, C2–H4; formed H3–H4
reaction energy: 0.73 ± 0.02 eV

reactant: BrC[CH2:3][CH:2]=[NH:1]
product: BrC[CH3:3].[N:1]#[CH:2]
bonds: broken N1–H4, C2–C3; formed C3–H4
reaction energy: 0.36 ± 0.02 eV